Loss of carbon monoxide, calculated reaction energy (electronic energies, gas phase; products apart; closed-shell steps only; from a machine-learned potential, ±0.7 kcal/mol)

reaction energy in kcal/mol
- O=C=C1O[C@@]2(F)O[C@@H]1CS2 → O=C=CCSC(=O)F.[C-]#[O+]: -29
- C[SiH](C)C(=O)C#N → C[SiH](C)C#N.[C-]#[O+]: -17
- C=CC(C=O)(CC)N=C → C=N/C(=C\C)CC.[C-]#[O+]: -6
- C=C=C(C=O)C(N)(F)CBr → CC#CC(N)(F)CBr.[C-]#[O+]: 3
- CP1CSC1=O → CP1CS1.[C-]#[O+]: 4
- CC(C)C(C)(Br)SSC(=O)Cl → CC(C)C(C)(Br)SSCl.[C-]#[O+]: 13
- O=CC1=NNCC1 → [C-]#[O+].[C]1CCNN1: 44
- CC[C@@H](C)[C@](C)(N)OC=O → CC[C@@H](C)[C@](C)(N)O.[C-]#[O+]: 12